[1,3] hydrogen shift, calculated (electronic energies, gas phase; closed-shell steps only; from a machine-learned potential)

(reaction energy; kJ/mol)
O=[N+]([O-])/C=C\O[N+](=O)[O-] | O=[N+]([O-])OC=C=[N+]([O-])O | 154 ± 3
COC/C=C(\[O-])CS(C)=O | COC/C=C(\[O-])[CH-][S+](C)O | 152 ± 3
C=C(CBr)C(C)=C=C(C)S | C=C(S)/C=C(/C)C(=C)CBr | -27 ± 3
CC1=C(O)CCOC1(F)Br | C[C@H]1C(=O)CCO[C@@]1(F)Br | -28 ± 3
O=NC1=CC1C(=O)CF | O=NC1=CC1/C(O)=C\F | 54 ± 3
CB1C2=CC=C(N)CCC12N | C[B-]1=C2C=CC([NH3+])=CCC12N | 191 ± 4
C/C=C\CC(C)=O | C=C(O)C/C=C\C | 47 ± 1
CC(=O)N/C=C/OS(C)(=O)=O | C/C(O)=N\C=C\OS(C)(=O)=O | 41 ± 3
C/C=C(O)/C=C/CC | CC/C=C/C(=O)CC | -40 ± 1
CC(=O)O/C=C/CCO | C=C(O)O/C=C/CCO | 115 ± 2
C=C(C(C)N)N(C)C | C=C([C-](C)N)[NH+](C)C | 202 ± 2
NCC(CS)OC(F)(F)F | [NH3+]C[C-](CS)OC(F)(F)F | 251 ± 3
CC1CNS/C1=N\CO | CC1CNS/C1=[NH+]\C[O-] | 110 ± 3
C/[O+]=C(/O)CF | C[OH+]C(=O)CF | 61 ± 2
NCC(CCCO)C(N)=O | N=C(O)C(CN)CCCO | 72 ± 3